[1,5] hydrogen shift, calculated (gas phase, electronic energies; closed-shell steps only; machine-learned potential)

barrier, reaction energy in kcal/mol
CC(=O)/C=C(/C)CO>>C/C(O)=C/C(C)=C/O  32.8 ± 0.3  7.1 ± 0.3
C1N=C2CCOC2=N1>>c1nc2c([nH]1)CCO2  41.6 ± 0.6  -1.6 ± 0.6
N=C1C=C(NO)N1>>NC1=C/C(=N\O)N1  82.3 ± 0.5  -8.5 ± 0.5
CC#CC1=CNCN1N>>CC=C=C1C=NCN1N  87.7 ± 0.7  -7.2 ± 0.6
Br/C=C/Cc1ccccc1>>Br/C=C/CC1=C=CC=CC1  110.4 ± 0.8  76.0 ± 0.7